Lowest calculated barriers found (electronic energies, gas phase; products apart; closed-shell steps only; machine-learned potential, ±0.6 kcal/mol)

**COP(=O)(OC)Oc1ccc(N)o1**

| product | barrier (kcal/mol) | reaction energy (kcal/mol) |
|---|---|---|
| COP(=O)(OC)OC1C=CC(=N)O1 | 89.3 | -4.7 |


**CC(=O)Oc1ccc([Si](C)(C)C)o1**

| product | barrier (kcal/mol) | reaction energy (kcal/mol) |
|---|---|---|
| C=C=O.C[Si](C)(C)c1ccc(O)o1 | 66.1 | 33.9 |


**FCc1ccc(Br)o1**

| product | barrier (kcal/mol) | reaction energy (kcal/mol) |
|---|---|---|
| C=C1OC(Br)=CC1F | 62.7 | 13.8 |
| O=C(Br)/C=C\C=C/F | 69.3 | 1.1 |
| O=C(Br)/C=C\C=C\F | 71.2 | 1.6 |
| C=C1C=CC(F)(Br)O1 | 74.0 | 1.6 |
| O=C(Br)C=C=CCF | 77.2 | 17.4 |
| F/C=C1\C=CC(Br)O1 | 83.0 | 10.9 |
| FC1=CC=C(Br)OC1 | 94.2 | 12.1 |
| O=C(Br)CC=C=CF | 94.3 | 22.4 |